Loss of carbon dioxide, calculated (gas phase, electronic energies; products apart; closed-shell steps only; machine-learned potential)

reaction energy in kJ/mol
- C=C(C(=O)O)C(F)C1CC1 → C=CC(F)C1CC1.O=C=O: -9 ± 3
- C=C(OC=O)C(C)O → C=CC(C)O.O=C=O: -75 ± 1
- Cc1nc(=O)os1 → CC1=NS1.O=C=O: 71 ± 2
- COC(=O)C(=N)F → CC(=N)F.O=C=O: -108 ± 2